Calculated relative energies of isomers, eV (gas phase, no zero-point energy; best shapes found; machine-learned potential)

C=C1COC2CCN=C12  0.00
C=C=C1N=CCC1OC  1.09 ± 0.03
C#CC1=NCCC1OC  1.22 ± 0.03
C#CC(N=C)C(=C)OC  2.17 ± 0.03

CC(CCCN)C(=O)N=[N+]=[N-]  0.00
CC(CCCN)/N=N\N=C=O  0.67 ± 0.03
C/C=C(/[O-])N=[N+]=NCCCN  3.16 ± 0.09

CC/N=C(\F)COC(O)Cl  0.00
C/C=N/[C@@H](F)CO[C@@H](O)Cl  0.00
CCN1O[C@@H](Cl)OC[C@@H]1F  1.20 ± 0.03

CN(P)C1=NC(F)=C(S)C1Cl  0.00
CN(P)/C=N/C(S)=C=C(F)Cl  1.63 ± 0.04
CN(P)/C=N/C(F)(S)C#CCl  1.92 ± 0.04
CN(P)/C=[NH+]/C(F)([S-])C#CCl  2.78 ± 0.04